Lowest calculated barriers found (gas phase, no zero-point energy; reactants and products apart; ±0.4 kcal/mol)

reaction, barrier, reaction energy (kcal/mol)
Cl.N#CCN>>N=C(Cl)CN,33.7,-5.1
Cl.N#CCN>>N.N#CCCl,59.7,+1.9